[1,5] hydrogen shift: 16 computed examples (gas phase, no zero-point energy; closed-shell steps only; from a machine-learned potential)

(reaction energy, barrier; kcal/mol)
C/N=C(\C#CBr)C#CSC → C=NC(=C=CBr)C#CSC: -4.4 ± 0.7, 39.1 ± 0.7
CC#CC(=O)NC(C)CC → C=C=C=C(O)NC(C)CC: 31.8 ± 0.7, 54.4 ± 0.7
C#C/C(Cl)=C(/Cl)C(C)C → C=C=C(Cl)C(Cl)=C(C)C: -0.4 ± 0.6, 51.7 ± 0.7
C/C(C=S)=C\CCO → CC(=C/S)/C=C/CO: 2.6 ± 0.6, 53.1 ± 0.6
Cc1coc(C)c1C=C=O → C=c1occ(C)/c1=C/C=O: 9.0 ± 0.4, 41.1 ± 0.4
CC(=O)C(C)C(=S)CO → CC(=[OH+])C(C)/C([S-])=C\O: 47.8 ± 0.7, 48.5 ± 0.6
CC#CC(=C=O)SC → C=C=C=C(C=O)SC: 5.9 ± 0.6, 72.6 ± 0.6
CC(=S)C(O)/N=C\C#N → CC(=S)/C(O)=N\C=C=N: 14.1 ± 0.6, 45.8 ± 0.7
CNC1=NNCC1=S → CNC1=C(S)CN=N1: 9.8 ± 0.6, 80.1 ± 2.1
O=CC1=C(S)C1 → O/C=C1C=C\1S: 18.4 ± 0.4, 58.9 ± 0.4
C=C/C=C(/C)N=C(C)C → C=C=C/C(C)=N\C(C)C: 17.8 ± 0.6, 43.1 ± 0.6
OCC[CH+]/C=C\CF → [OH+]=CC/C=C/CCF: -18.3 ± 0.6, 64.8 ± 0.7
C/C=C/C#CC(C)(C)S → C=CC=C=CC(C)(C)S: 0.0 ± 0.6, 81.0 ± 0.6
C=NN/C=C\C(=C)N → C=N/N=C/C=C(\C)N: -8.9 ± 0.6, 21.6 ± 0.6
C#C/C(S)=C\O → C=C=C(S)C=O: -8.9 ± 0.4, 37.3 ± 0.4
C=C(Cl)/C(F)=C/O → C/C(Cl)=C(/F)C=O: -5.8 ± 0.5, 83.3 ± 2.1